Lowest calculated barriers found (gas phase, electronic energies; reactants and products apart)

Start: CC(C)(S)CN.CNCCN=O

| product | barrier (kcal/mol) | reaction energy (kcal/mol) |
|---|---|---|
| CC(C)(CN)SN=O.CCNC | 50 ± 1 | -5 ± 1 |

---

Start: C=C[C@H](C)[C@](C)(Br)C=N

| product | barrier (kcal/mol) | reaction energy (kcal/mol) |
|---|---|---|
| C[C@H]1[C@H](C)N=C[C@@]1(C)Br | 53 ± 1 | -20 ± 1 |
| C#N.C=C[C@H](C)[C@H](C)Br | 100 ± 2 | +9 ± 1 |

---

Start: CC1=CONC(N)O1

| product | barrier (kcal/mol) | reaction energy (kcal/mol) |
|---|---|---|
| CC(=O)C=O.N=CN | 22 ± 1 | -29 ± 1 |
| C/C(O)=C/ONC=N | 38 ± 1 | +4 ± 1 |
| CC(=O)CO/N=C\N | 40 ± 1 | -12 ± 1 |
| CC(=O)CO/N=C/N | 44 ± 1 | -7 ± 1 |

---

Start: C=C1CCOC(C)(S)C1

| product | barrier (kcal/mol) | reaction energy (kcal/mol) |
|---|---|---|
| C=C(CCO)CC(C)=S | 41 ± 1 | +13 ± 1 |
| C=C1C=C(C)OCC1.S | 53 ± 1 | +14 ± 1 |
| C=C1CCOC(=C)C1.S | 54 ± 1 | +24 ± 1 |
| C=C(C)CCOC(=C)S | 70 ± 1 | +23 ± 1 |
| C=C(S)CC(=C)CCO | 71 ± 1 | +17 ± 1 |
| C=C(/C=C(/C)S)CCO | 76 ± 1 | +14 ± 1 |
| C=C(C)CCOC(C)=S | 80 ± 1 | +6 ± 1 |
| C=CC(=C)CC(C)(O)S | 80 ± 1 | +12 ± 1 |

---

Start: O=NC12C=C(F)C=C1C2

| product | barrier (kcal/mol) | reaction energy (kcal/mol) |
|---|---|---|
| C=C1C=C(F)C=C1N=O | 1 ± 1 | -44 ± 2 |
| O=NC1C(F)=CC2=C1C2 | 35 ± 1 | +24 ± 1 |
| O=NC12C=C1C=C(F)C2 | 58 ± 1 | +8 ± 1 |

---

Start: C#COC(C)Cl.CC(=O)CC#N

| product | barrier (kcal/mol) | reaction energy (kcal/mol) |
|---|---|---|
| C=C(O/C(C)=C/C#N)OC(C)Cl | 28 ± 1 | -38 ± 1 |
| C=C(CC#N)OC(=C)OC(C)Cl | 37 ± 1 | -32 ± 1 |